Computed reactions and barriers (gas phase, electronic energies; reactants and products apart; closed-shell steps only; machine-learned potential, ±0.6 kcal/mol)

CO/[C:2](N)=[CH:3]\N.C[C@]1([NH2:1])O[C@H]1O → CO[C@H:2](N)[C@H:3](N)[NH:1][C@@]1(C)O[C@H]1O (addition): broken N1–H4; formed N1–C3, H4–C2; ΔE -19.2 kcal/mol   barrier 55.2 kcal/mol


CC1(C)CC[NH:2][CH:1](C)[O:3]1 → CC(C)(CC/[N:2]=[CH:1]/C)[OH:3] (rearrangement): broken C1–O3, N2–H4; formed O3–H4; ΔE 7.7 kcal/mol   barrier 58.9 kcal/mol

CC1(C)CCN[CH:2]([CH3:1])[O:3]1 → CC(C)(CCN[CH:2]=[CH2:1])[OH:3] (rearrangement): broken C1–H4, C2–O3; formed O3–H4; ΔE 14.1 kcal/mol   barrier 60.2 kcal/mol

CC1(C)CC[NH:3][CH:2]([CH3:1])O1 → CC(C)(CC[NH2:3])O[CH:2]=[CH2:1] (rearrangement): broken C1–H4, C2–N3; formed N3–H4; ΔE 23.0 kcal/mol   barrier 77.9 kcal/mol

CC1OC(C)(C)[CH2:2]C[NH:1]1 → CC1OC(C)(C)[CH-:2]C[NH2+:1]1 (hydrogen shift): broken C2–H3; formed N1–H3; ΔE 78.0 kcal/mol   barrier 81.2 kcal/mol

CC1(C)CC[NH:3][CH:2]([CH3:1])O1 → CC1(C)CC[N:3]=[CH:2]O1.[CH4:1] (loss of methane): broken C1–C2, N3–H4; formed C1–H4; ΔE 9.3 kcal/mol   barrier 90.0 kcal/mol

CC1OC(C)(C)[CH2:3][CH2:2][NH:1]1 → CC(OC(C)(C)[CH3:3])[N:1]=[CH2:2] (rearrangement): broken N1–H4, C2–C3; formed C3–H4; ΔE 18.9 kcal/mol   barrier 111.5 kcal/mol